Lowest calculated barriers found (gas phase, no zero-point energy; reactants and products apart; closed-shell steps only; ±0.03 eV)

Reactions of C=C1CP(C)CO1

| product | barrier (eV) | reaction energy (eV) | kind |
|---|---|---|---|
| C=PCOC(=C)C | 2.24 | 1.09 |  |
| C=C=CP(C)CO | 3.53 | 1.15 |  |
| C#CCP(C)CO | 3.63 | 1.22 |  |
| C1CP2C[OH+][C-]1C2 | 4.47 | 2.84 |  |

Reactions of C/C(=C\CO)C(C)S

| product | barrier (eV) | reaction energy (eV) | kind |
|---|---|---|---|
| C/C=C(/C)C(S)CO | 2.03 | -0.04 | [1,3] shift of a group |
| C[C@H]1S[C@]1(C)CCO | 2.23 | -0.28 |  |
| C[C@H]1S[C@@]1(C)CCO | 2.24 | -0.28 |  |
| C=CC(=C)C(C)S.O | 2.81 | 0.42 | loss of water |
| C/C=C\CO.CC=S | 3.44 | 1.05 |  |
| C=C=C(C)C(C)S.O | 3.44 | 0.89 | loss of water |
| C=C/C(C)=C(/C)S.O | 3.47 | 0.27 | loss of water |

Reactions of CC1=CSCC1.N=CC1(Br)CN1

| product | barrier (eV) | reaction energy (eV) | kind |
|---|---|---|---|
| CC1[CH-][S+](Br)CC1.N=CC1=NC1 | 1.92 | 1.26 |  |
| C[C@]1(N2C[C@]2(Br)C=N)CCSC1 | 2.38 | -0.68 | addition |
| C[C@]12CCS[C@H]1CNC(Br)=CN2 | 2.62 | -1.71 |  |

Reactions of CC(=C=S)C(Br)(Br)C(F)CP

| product | barrier (eV) | reaction energy (eV) | kind |
|---|---|---|---|
| C[C@]1(C=S)PC[C@@H](F)C1(Br)Br | 1.53 | -0.90 |  |
| CC1=C(S)[C@H](P)[C@H](F)C1(Br)Br | 2.33 | -1.02 |  |
| CC(=C=S)C(Br)(Br)/C=C/P.F | 2.81 | 0.52 | loss of hydrogen fluoride |
| C[C@H]1PC[C@H](F)C1(Br)Br.[C-]#[S+] | 2.88 | 0.55 |  |

Reactions of CCC(C)/C=C(/N)NC

| product | barrier (eV) | reaction energy (eV) | kind |
|---|---|---|---|
| CCC(C)CC(=N)NC | 2.32 | -0.50 | [1,3] hydrogen shift |
| CCC(C)C/C(N)=N/C | 2.41 | -0.46 | [1,3] hydrogen shift |

Reactions of C=C=N/C(N)=C(/CC)CO

| product | barrier (eV) | reaction energy (eV) | kind |
|---|---|---|---|
| C=C1N=C(N)C1(CC)CO | 1.38 | -0.51 | ring closure (ring of 4) |
| CC#N.CCC(=C=N)CO | 1.93 | 0.03 |  |
| C.C=C=NC(=N)C(=C)CO | 3.15 | 0.62 | loss of methane |

Reactions of CCC(C)C(C)(C)NN

| product | barrier (eV) | reaction energy (eV) | kind |
|---|---|---|---|
| CC(C)=NN.CCCC | 4.20 | 0.29 |  |

Reactions of ClCC1=CCN1.O=C=CS

| product | barrier (eV) | reaction energy (eV) | kind |
|---|---|---|---|
| O=C(C=S)[C@H]1CN[C@@H]1CCl | 1.07 | -1.33 | addition |